Loss of ethylene, calculated (electronic energies, gas phase; products apart; closed-shell steps only)

barrier, reaction energy in eV
C=COC1=C(O)N(O)CCC1 | C=C.O=C1CCCN(O)C1=O | 2.42 ± 0.10 | -0.50 ± 0.03
CCC1(C)C=CP(C)C1 | C=C.CC1=CCP(C)C1 | 2.56 ± 0.03 | 1.01 ± 0.03
CCC(C)(Br)C=O | C/C(Br)=C/O.C=C | 2.77 ± 0.02 | 1.46 ± 0.02
C=CC#C/C(=N\C)OCC | C=C.C=CC#C/C(O)=N\C | 3.03 ± 0.03 | 0.79 ± 0.03
CCNC(C)(C)CF | C=C.CC(C)(N)CF | 3.15 ± 0.02 | 0.79 ± 0.02
CCC(=N)C(=N)O | C=C.N=C=C(N)O | 3.45 ± 0.02 | 2.68 ± 0.02